[3+2] cycloaddition, calculated (gas phase, electronic energies; relative to separate molecules; machine-learned potential)

(reaction energy; kJ/mol)
- COCOCc1ccc(C(F)(F)F)cc1.O=[O+][O-] → COCOCC1=CC=C(C(F)(F)F)[C@@H]2OOO[C@H]12: -82 ± 5
- C=[N+](C)[O-].COCOCC#N → COCOCC1=NCN(C)O1: -101 ± 3
- C#[N+][O-].COCOCC#N → COCOCc1ncno1: -212 ± 3
- C#[N+][O-].COCOCc1ccc(C#N)cc1 → COCOCc1ccc(-c2ncno2)cc1: -231 ± 5
- C=CCOCOC.C=[O+][O-] → COCOCC1COOC1: -266 ± 2
- C=CCOCOC.C=[O+][O-] → COCOCC1CCOO1: -276 ± 2
- C=CCOCOC.C=[N+](C)[O-] → COCOCC1CCN(C)O1: -141 ± 3
- C=C(C)COCOC.CN=[N+]=[N-] → COCOCC1(C)CN(C)N=N1: -126 ± 4
- COCOCc1ccncc1.O=[O+][O-] → COCOC[C@@]12C=CN=C[C@@H]1OOO2: -98 ± 4
- C=[N+](C)[O-].COCOCCC#N → COCOCCC1=NCN(C)O1: -94 ± 4
- C#[N+][O-].COCOCC(C)=O → COCOCC1(C)OC=NO1: -147 ± 3
- C=CCCOCOC.CN=[N+]=[N-] → COCOCCC1CN=NN1C: -130 ± 4